[1,4] hydrogen shift: 6 computed examples (gas phase, electronic energies; closed-shell steps only; from a machine-learned potential)

(barrier, reaction energy; eV)
OC(=C=S)/C(O)=C/P>>[O-]/C(C#[S+])=C(/O)CP  1.83 ± 0.02  0.79 ± 0.09
C=C(N)B(S)C(C)F>>CC(=[NH2+])B([S-])C(C)F  1.14 ± 0.03  0.05 ± 0.03
C=C=C(N)/C(O)=C(\C)SC>>C=CC(=[NH2+])/C([O-])=C(\C)SC  1.36 ± 0.03  -0.12 ± 0.09
CC1=NC(C)C2=C(C1)SNO2>>CC1=N[C@H](C)[C@H]2ON=S=C2C1  2.50 ± 0.03  0.96 ± 0.03
S=NC1=C=NCCON1>>[SH+]=NC1=C=NCCO[N-]1  0.81 ± 0.09  0.28 ± 0.09
C/C=C(/O)N([SiH3])CCl>>CC/C(O)=[N+](/[SiH3])[CH-]Cl  2.49 ± 0.03  1.93 ± 0.02